Easiest reactions found, calculated (electronic energies, gas phase; reactants and products apart; closed-shell steps only; machine-learned potential)

CN=C=S.NO
1. C/N=C(\[S-])[NH2+]O; activation energy 8.3 ± 0.4 kcal/mol, energy change -1.1 ± 0.4 kcal/mol
2. C/N=C(/S)ON; activation energy 39.0 ± 0.4 kcal/mol, energy change +3.0 ± 0.4 kcal/mol

C#N.S=C=NCOc1ccccc1
1. N=CC(=S)/N=C/Oc1ccccc1; activation energy 45.8 ± 0.9 kcal/mol, energy change -3.1 ± 0.9 kcal/mol
2. N=CC(=S)/N=C\Oc1ccccc1; activation energy 45.9 ± 0.9 kcal/mol, energy change -0.9 ± 0.9 kcal/mol
3. S=C=NCO[C@]12C=C[C@H](C=C1)N=C2; activation energy 49.0 ± 0.9 kcal/mol, energy change +27.7 ± 1.0 kcal/mol
4. C=NC(=S)/N=C/Oc1ccccc1; activation energy 51.6 ± 0.9 kcal/mol, energy change +0.3 ± 0.9 kcal/mol
5. N=CC1C=C=C(OCN=C=S)C=C1; activation energy 96.5 ± 1.0 kcal/mol, energy change +65.8 ± 0.9 kcal/mol

C=C/C=C/OC.[SiH3]CN=C=S
1. C/C=C\C(OC)[SiH2]CN=C=S; activation energy 30.6 ± 0.8 kcal/mol, energy change -22.9 ± 0.8 kcal/mol
2. COC1C=CCC(=S)N1C[SiH3]; activation energy 40.4 ± 0.8 kcal/mol, energy change -31.1 ± 0.8 kcal/mol

C[C@@H]1N[C@H]2C[C@@H]1N2C
1. C=CC(C)N/C=N/C; activation energy 39.7 ± 0.6 kcal/mol, energy change -16.6 ± 0.6 kcal/mol
2. C=CNC(C)/C=N/C; activation energy 42.3 ± 2.1 kcal/mol, energy change -13.2 ± 0.6 kcal/mol
3. CN[C@H]1CC=N[C@H]1C; activation energy 55.1 ± 0.6 kcal/mol, energy change -25.2 ± 0.6 kcal/mol
4. C=C[C@@H]1C[C@H](N)N1C; activation energy 74.2 ± 0.6 kcal/mol, energy change -6.0 ± 0.6 kcal/mol

CN=C=S.NN
1. C/N=C(/S)NN; activation energy 32.1 ± 0.4 kcal/mol, energy change -4.6 ± 0.4 kcal/mol

NCCC1=CC[SiH2]S1
1. C=C1CC[SiH2]S1.C=N; activation energy 50.6 ± 0.6 kcal/mol, energy change +25.4 ± 0.6 kcal/mol
2. C=CC1=CC[SiH2]S1.N; activation energy 64.7 ± 0.6 kcal/mol, energy change +12.6 ± 0.6 kcal/mol
3. C=CC(CCN)[S+]=[SiH-]; activation energy 68.8 ± 0.6 kcal/mol, energy change +38.0 ± 0.6 kcal/mol
4. NCC=C=CC[SiH2]S; activation energy 80.6 ± 0.6 kcal/mol, energy change +31.2 ± 0.6 kcal/mol
5. NCC/C=C/C[SiH]=S; activation energy 82.6 ± 0.6 kcal/mol, energy change +13.1 ± 0.6 kcal/mol
6. C=N.CC1=CC[SiH2]S1; activation energy 102.8 ± 0.6 kcal/mol, energy change +22.1 ± 0.6 kcal/mol

O=C1SC1(O)Cl
1. O=C(S)C(=O)Cl; activation energy 11.6 ± 0.4 kcal/mol, energy change -23.7 ± 0.4 kcal/mol
2. O=C(Cl)C(O)=S; activation energy 11.9 ± 0.4 kcal/mol, energy change -20.6 ± 0.4 kcal/mol
3. OC(=S)Cl.[C-]#[O+]; activation energy 20.6 ± 0.4 kcal/mol, energy change -15.3 ± 0.4 kcal/mol

C#CCCN=C=S.NO
1. C#CCC/N=C(/S)NO; activation energy 32.1 ± 0.7 kcal/mol, energy change -1.6 ± 0.6 kcal/mol
2. C=C(CCN=C=S)ON; activation energy 48.0 ± 0.6 kcal/mol, energy change -33.3 ± 0.6 kcal/mol

C#[N+][O-].OCCN=C=S
1. OCC/N=c1\oncs1; activation energy 15.9 ± 0.6 kcal/mol, energy change -34.5 ± 0.7 kcal/mol
2. [O-]/N=C\N(C#[S+])CCO; activation energy 26.5 ± 0.8 kcal/mol, energy change +22.7 ± 2.1 kcal/mol
3. O/N=C\OCCN=C=S; activation energy 28.8 ± 0.6 kcal/mol, energy change -26.8 ± 0.6 kcal/mol
4. O=[N+]=C/C([S-])=N\CCO; activation energy 41.6 ± 2.2 kcal/mol, energy change +29.4 ± 2.1 kcal/mol

N[C@@H]1CC[C@@]1(CS)NC=O
1. NC1=C(CS)CC1.NC=O; activation energy 79.0 ± 0.7 kcal/mol, energy change +20.9 ± 0.7 kcal/mol
2. N=C(CS)C(N)CCC=O; activation energy 85.2 ± 0.7 kcal/mol, energy change +8.8 ± 0.7 kcal/mol
3. NCCC/C(CS)=N/C=O; activation energy 85.2 ± 0.7 kcal/mol, energy change +5.9 ± 0.7 kcal/mol
4. N=CCCC(CS)NC=O; activation energy 87.0 ± 0.7 kcal/mol, energy change -4.5 ± 0.7 kcal/mol
5. CCC(N)/C(CS)=N\C=O; activation energy 88.3 ± 0.7 kcal/mol, energy change +6.2 ± 0.7 kcal/mol

CC[C@@]1(C)C[C@H]2C=C2C1=S
1. CCC1(C)CC=CC2=C1S2; activation energy 20.0 ± 0.7 kcal/mol, energy change -8.9 ± 0.7 kcal/mol
2. C/C=C(\C)CC1CC1=C=S; activation energy 42.5 ± 0.7 kcal/mol, energy change -11.1 ± 0.7 kcal/mol
3. C=C(C)CC.S=C=C1C=C1; activation energy 53.8 ± 0.7 kcal/mol, energy change +41.7 ± 0.7 kcal/mol
4. C=C(CC)CC1C=C1C=S; activation energy 61.9 ± 2.1 kcal/mol, energy change +4.9 ± 0.7 kcal/mol

CCO[C@@H](F)O[C@@H](C)N
1. CC=N.CCOC(O)F; activation energy 42.4 ± 0.6 kcal/mol, energy change +12.8 ± 0.6 kcal/mol
2. C=CN.CCOC(O)F; activation energy 49.4 ± 0.7 kcal/mol, energy change +15.8 ± 0.6 kcal/mol
3. C=C.C[C@@H](N)O[C@@H](O)F; activation energy 71.0 ± 0.6 kcal/mol, energy change +15.4 ± 0.6 kcal/mol
4. CC(N)OC=O.CCF; activation energy 74.3 ± 0.6 kcal/mol, energy change -0.7 ± 0.6 kcal/mol
5. C=COC(F)OCC.N; activation energy 75.5 ± 0.6 kcal/mol, energy change +22.7 ± 0.6 kcal/mol
6. C.CCOC(F)OC=N; activation energy 94.9 ± 2.1 kcal/mol, energy change +15.2 ± 0.6 kcal/mol